Isomers, calculated energies in kJ/mol (electronic energies, gas phase; best shapes found; ±3 kJ/mol)

| isomer | energy |
|---|---|
| COC(N)/C=C(\C)C=O | 0 |
| CO[C@@H]1N[C@H]1[C@@H](C)C=O | 74 |
| CO[C@@H](N)[C@@H]1OC=C1C | 106 |

---

| isomer | energy |
|---|---|
| C/C=C(/C=C/C)O[SiH3] | 0 |
| C/C=C/C(=O)C(C)[SiH3] | 49 |
| C/C=C/C(O)=C(/C)[SiH3] | 83 |
| C=C/C=C(/O)C(C)[SiH3] | 99 |
| C/C=C/C(=[OH+])C(C)[SiH2-] | 210 |